Easiest reactions found, calculated (electronic energies, gas phase; relative to separate molecules; products apart, ions in contact; from a machine-learned potential)

Reactant: CC(C)(CO)C1NOC1=O
Product: CC(C)(C=N)CO.O=C=O
Barrier: 145 ± 3 kJ/mol
Reaction energy: -217 ± 3 kJ/mol

Reactant: CC(C)(CO)C1NOC1=O
Product: CC1(C)COC(=O)C1NO
Barrier: 175 ± 3 kJ/mol
Reaction energy: -55 ± 3 kJ/mol

Reactant: CC(C)(CO)C1NOC1=O
Product: CC(C)(CO)C(=C=O)NO
Barrier: 351 ± 3 kJ/mol
Reaction energy: 96 ± 3 kJ/mol


Reactant: O=CO.[N-]=[N+]=CN
Product: C=N.N#N.O=CO
Barrier: -12 ± 2 kJ/mol
Reaction energy: -213 ± 2 kJ/mol

Reactant: O=CO.[N-]=[N+]=CN
Product: N[C@@H]1N=N[C@@H](O)O1
Barrier: 67 ± 2 kJ/mol
Reaction energy: -75 ± 2 kJ/mol

Reactant: O=CO.[N-]=[N+]=CN
Product: N[C@@H]1N=N[C@H](O)O1
Barrier: 73 ± 2 kJ/mol
Reaction energy: -80 ± 2 kJ/mol


Reactant: C=C=C(O)C1CN1
Product: C=C[C@@]1(O)[C@H]2CN21
Barrier: 200 ± 2 kJ/mol
Reaction energy: 6 ± 2 kJ/mol

Reactant: C=C=C(O)C1CN1
Product: C1=NC1.CC#CO
Barrier: 258 ± 2 kJ/mol
Reaction energy: 179 ± 2 kJ/mol

Reactant: C=C=C(O)C1CN1
Product: C#C/C(O)=C/CN
Barrier: 313 ± 2 kJ/mol
Reaction energy: -42 ± 2 kJ/mol

Reactant: C=C=C(O)C1CN1
Product: CC1=C(O)C2CN12
Barrier: 360 ± 3 kJ/mol
Reaction energy: 16 ± 2 kJ/mol


Reactant: O=C1CC/C(=C/S)C(=O)C1
Product: O=C1CCC(C=S)=C(O)C1
Barrier: 16 ± 3 kJ/mol
Reaction energy: -9 ± 3 kJ/mol

Reactant: O=C1CC/C(=C/S)C(=O)C1
Product: O=C1CC(O)=CC/C1=C/S
Barrier: 289 ± 3 kJ/mol
Reaction energy: 37 ± 3 kJ/mol


Reactant: CCN(C)/C(O)=N/O
Product: CC[NH+](C)/C([O-])=N/O
Barrier: 167 ± 2 kJ/mol
Reaction energy: 63 ± 2 kJ/mol

Reactant: CCN(C)/C(O)=N/O
Product: CCN(C)C(=O)NO
Barrier: 179 ± 2 kJ/mol
Reaction energy: -34 ± 2 kJ/mol

Reactant: CCN(C)/C(O)=N/O
Product: C=[N+](CC)C(=N)O.[OH-]
Barrier: 249 ± 2 kJ/mol
Reaction energy: 217 ± 9 kJ/mol

Reactant: CCN(C)/C(O)=N/O
Product: CCN(O)/C(O)=N/C
Barrier: 319 ± 2 kJ/mol
Reaction energy: 28 ± 2 kJ/mol


Reactant: C=C1SS1.CC1(S)C=C1
Product: C[C@]1(S)[C@@H]2CC(=S)S[C@@H]21
Barrier: 70 ± 9 kJ/mol
Reaction energy: -333 ± 3 kJ/mol